Computed reactions and their energies (gas phase, no zero-point energy; products apart; closed-shell steps only; machine-learned potential, ±3 kJ/mol)

product, reaction energy (kJ/mol)

C/C(=C/O)OC(F)(F)F
CC([C]O)OC(F)(F)F	180  ([1,2] hydrogen shift)
CC(=O)C=O.FC(F)F	34
C/C(F)=C/O.O=C(F)F	44
C[C@]1([C@H](O)F)OC1(F)F	52

* * *

BCS[C@H]1C[C@@H]1CN
BCSC1CC1.C=N	98

* * *

C=C/C=C\c1ccc(C#N)cc1
N#CC1=CC2CC=CC=C2C=C1	30  (ring closure (ring of 6))
N#CC1=CC=C2[C@@H]3[C@H]1CC=C[C@H]23	196